Computed reactions, easiest found (gas phase, electronic energies; relative to separate molecules; closed-shell steps only)

Reactant: CC1=CCCP1.C[C@@H]1N[Si@H]1C
Product: C[C@@H]1N([C@@]2(C)CCCP2)[Si@H]1C
Barrier: 56 ± 1 kcal/mol
Reaction energy: -15 ± 1 kcal/mol

Reactant: CC1=CCCP1.C[C@@H]1N[Si@H]1C
Product: C/C(=C/CCP)[Si@@]1(C)N[C@H]1C
Barrier: 71 ± 1 kcal/mol
Reaction energy: -9 ± 1 kcal/mol

Reactant: C#C[S+]1[BH2-]C1P.S=C=C=C=CS
Product: PC1[BH2-][S+]1/[C-]=C\C(=C=C=S)C=[SH+]
Barrier: 14 ± 1 kcal/mol
Reaction energy: -6 ± 2 kcal/mol

Reactant: C#C[S+]1[BH2-]C1P.S=C=C=C=CS
Product: PC1[BH2-][S+]1/C=C/C(=C=C=S)C=S
Barrier: 26 ± 1 kcal/mol
Reaction energy: -54 ± 1 kcal/mol

Reactant: C#C[S+]1[BH2-]C1P.S=C=C=C=CS
Product: PC1[BH2-][S+]1/[C-]=C\C(S)C#CC#[S+]
Barrier: 26 ± 2 kcal/mol
Reaction energy: +14 ± 2 kcal/mol

Reactant: C#C[S+]1[BH2-]C1P.S=C=C=C=CS
Product: PC1[BH2-][S+]1C1=CC(=S)C#CC1S
Barrier: 28 ± 1 kcal/mol
Reaction energy: -34 ± 1 kcal/mol

Reactant: C#C[S+]1[BH2-]C1P.S=C=C=C=CS
Product: PC1[BH2-][S+]1C1=CSC#C/C1=C\S
Barrier: 29 ± 1 kcal/mol
Reaction energy: -40 ± 1 kcal/mol

Reactant: C=CNC1=NNCN=C1C
Product: C=CNC1=C(C)N=CNN1
Barrier: 55 ± 1 kcal/mol
Reaction energy: +10 ± 1 kcal/mol

Reactant: C=CNC1=NNCN=C1C
Product: CC1CC2=NCNN=C2N1
Barrier: 71 ± 2 kcal/mol
Reaction energy: -13 ± 1 kcal/mol

Reactant: C=CNC1=NNCN=C1C
Product: CC1=NCN=N[C@@]12N[C@@H]2C
Barrier: 81 ± 1 kcal/mol
Reaction energy: +15 ± 1 kcal/mol